Computed reactions, easiest found (electronic energies, gas phase; reactants and products apart)

OC1=C(F)CON1
→ C=C(F)/C(O)=[NH+]\[O-]: activation energy 27.6 ± 0.5 kcal/mol   ΔE -5.8 ± 0.5 kcal/mol
→ N=C(O)C(F)C=O: activation energy 29.7 ± 2.1 kcal/mol   ΔE -56.1 ± 0.5 kcal/mol
→ Oc1nocc1F.[H][H]: activation energy 53.5 ± 0.5 kcal/mol   ΔE -1.2 ± 0.5 kcal/mol

C=C=C=C(F)C#CO
→ C=CC1=C(F)C1=C=O: activation energy 42.1 ± 0.6 kcal/mol   ΔE -2.2 ± 0.6 kcal/mol
→ OC1=C=C(F)C#CC1: activation energy 42.7 ± 0.6 kcal/mol   ΔE 22.6 ± 0.6 kcal/mol
→ C=C=C=C=C=C=O.F: activation energy 55.9 ± 0.6 kcal/mol   ΔE -10.7 ± 0.6 kcal/mol
→ C=C=C=C(F)C=C=O: activation energy 58.6 ± 0.6 kcal/mol   ΔE -33.3 ± 0.6 kcal/mol

C[C@H]1[SiH2][C@@H]1Br.ClC1C=COC1
→ C[C@@H]([SiH2]Cl)[C@@H](Br)[C@@H]1C=CCO1: activation energy 31.6 ± 0.8 kcal/mol   ΔE -72.8 ± 0.8 kcal/mol
→ C[C@@H]1[C@@H](Br)[Si@H]1[C@H]1COC[C@H]1Cl: activation energy 44.7 ± 0.8 kcal/mol   ΔE -27.5 ± 0.8 kcal/mol